Calculated reactions, lowest barriers found (gas phase, electronic energies; relative to separate molecules; products apart, ions in contact; closed-shell steps only; from a machine-learned potential)

# ClC1=C2OCCC12

| product | barrier (kcal/mol) | reaction energy (kcal/mol) | kind |
|---|---|---|---|
| ClC1=CCCO[C]1 | 11.8 ± 0.5 | -17.9 ± 0.5 | ring opening |
| C=C.O=C1C=C1Cl | 24.9 ± 0.5 | -8.0 ± 0.5 | retro-[4+2] cycloaddition |

# ClCN1C=C1.FOC1CO1

| product | barrier (kcal/mol) | reaction energy (kcal/mol) | kind |
|---|---|---|---|
| FC1C=[N+]1CCl.[O-]C1CO1 | 8.9 ± 0.7 | -46.9 ± 2.1 | halogen transfer |

# CCO[C@H]1CC[C@H]1C

| product | barrier (kcal/mol) | reaction energy (kcal/mol) | kind |
|---|---|---|---|
| C=C(OCC)C(C)C | 87.1 ± 2.0 | -9.5 ± 0.3 |  |

# CP1CCCC1Cl

| product | barrier (kcal/mol) | reaction energy (kcal/mol) | kind |
|---|---|---|---|
| CP1C=CCC1.Cl | 42.9 ± 0.5 | 15.5 ± 0.5 | loss of hydrogen chloride |
| CC1CCCP1Cl | 55.1 ± 0.5 | -18.2 ± 0.5 |  |
| CP1CCC(Cl)C1 | 67.7 ± 0.5 | -2.7 ± 0.5 |  |